Loss of ethane, calculated (electronic energies, gas phase; products apart; closed-shell steps only; from a machine-learned potential, ±3 kJ/mol)

barrier, reaction energy in kJ/mol
C=C(C)N/N=C(\CC)CO → C=C(C)/N=N/[C]CO.CC: 364, +195
CCC(O)(CN)CSCl → CC.NCC(=O)CSCl: 374, +57
CCP1N=NC(C)S1 → CC.Cc1nnps1: 242, -12
CCC(O)[SiH2]F → CC.O=C[SiH2]F: 390, +81
CC[Si]1(C)CCNP(F)N1 → CC.C[Si]1=NP(F)NCC1: 314, +196
CCC(C)NOC(=O)CS → C/C=N\OC(=O)CS.CC: 412, +61
C=N[C@H](C)N[C@@](N)(S)CC → C=NC(C)NC(N)=S.CC: 307, -27
CC[C@H](S)[C@@H](C)[C@H](C)OC → CC.CO[C@@H](C)[C@H](C)C=S: 342, +90